Calculated reactions, lowest barriers found (electronic energies, gas phase; ±1.6 kJ/mol)

reaction, reaction energy, barrier (kJ/mol)
C/C=C(\C)CC(=O)C=O >> C=C1CC(=O)[C@@H](O)[C@H]1C  -47  161
C/C=C(\C)CC(=O)C=O >> CC1=CC(=O)[C@@H](O)[C@H]1C  -81  236
C/C=C(\C)CC(=O)C=O >> C/C=C(\C)C(C=O)C=O  12  264
C/C=C(\C)CC(=O)C=O >> C/C=C(C)/C=C1/OC1O  122  269